Computed reactant, transition state and product (gas phase, electronic energies; ±0.03 eV)

C#CCCNC(=O)CS → C#CCC/N=C(/O)CS ([1,3] hydrogen shift)

18
reactant, positions in Å
C -2.107 -0.215 0.224
C -1.606 0.178 -1.150
O -2.394 0.488 -2.026
N -0.267 0.138 -1.371
C 0.766 -0.222 -0.427
S -2.271 -2.017 0.362
C 1.308 0.987 0.344
C 2.346 0.584 1.289
C 3.193 0.191 2.049
H -1.435 0.083 1.027
H -3.071 0.263 0.368
H -0.004 0.377 -2.312
H 0.389 -0.972 0.264
H 1.583 -0.690 -0.975
H -3.055 -2.155 -0.713
H 1.710 1.715 -0.360
H 0.492 1.478 0.875
H 3.944 -0.142 2.722

18
transition state, 1.91 eV above the reactant
C -2.220 -1.045 0.208
C -1.503 -0.329 -0.879
O -2.086 0.005 -1.980
N -0.264 0.071 -0.950
C 0.800 -0.032 0.018
S -2.827 -2.654 -0.373
C 1.512 1.314 0.145
C 2.605 1.262 1.111
C 3.498 1.192 1.917
H -1.561 -1.252 1.048
H -3.051 -0.433 0.550
H -0.841 0.424 -2.094
H 0.404 -0.330 0.991
H 1.519 -0.791 -0.293
H -3.439 -2.161 -1.457
H 1.897 1.604 -0.833
H 0.791 2.077 0.443
H 4.289 1.145 2.623

18
product, 0.48 eV relative to the reactant
C -2.171 -0.642 0.144
C -1.416 0.020 -0.968
O -2.259 0.333 -1.982
N -0.187 0.287 -1.088
C 0.766 -0.073 -0.061
S -2.367 -2.424 -0.155
C 1.628 1.144 0.276
C 2.632 0.823 1.286
C 3.440 0.517 2.127
H -1.643 -0.560 1.088
H -3.147 -0.176 0.243
H -1.702 0.709 -2.676
H 0.310 -0.455 0.856
H 1.407 -0.862 -0.454
H -3.025 -2.289 -1.311
H 2.108 1.502 -0.634
H 0.989 1.950 0.640
H 4.159 0.263 2.865

Bond lengths, start to saddle to product (Å; atoms in order): N4-H12 1.01, 1.33, 2.24; O3-H12 2.41, 1.32, 0.97


C/C=C1\OC(C)N1C → C/C=C([O-])/[N+](C)=C\C (ring opening)

19
reactant, positions in Å
C 0.766 -2.657 1.281
C -0.282 -1.760 0.698
C -0.031 -0.507 0.339
O 1.156 0.205 0.401
C 0.521 1.231 -0.400
C 0.626 2.601 0.195
N -0.767 0.546 -0.243
C -1.588 0.277 -1.406
H 0.854 -3.583 0.715
H 0.534 -2.926 2.312
H 1.735 -2.164 1.275
H -1.294 -2.116 0.574
H 0.899 1.188 -1.427
H 0.236 2.588 1.209
H 0.049 3.305 -0.404
H 1.665 2.926 0.208
H -1.991 1.214 -1.786
H -2.423 -0.354 -1.113
H -1.029 -0.227 -2.202

19
transition state, 1.48 eV above the reactant
C 1.051 -2.708 0.706
C 0.019 -1.628 0.667
C 0.293 -0.409 0.157
O 1.426 0.104 -0.257
C 0.053 1.609 -0.532
C 0.828 2.460 0.403
N -0.707 0.562 -0.141
C -1.880 0.170 -0.898
H 1.891 -2.436 0.069
H 0.642 -3.661 0.365
H 1.441 -2.865 1.714
H -0.959 -1.797 1.099
H -0.253 2.088 -1.465
H 0.246 3.368 0.593
H 1.772 2.749 -0.052
H 1.021 1.943 1.336
H -2.444 1.060 -1.171
H -2.507 -0.459 -0.273
H -1.599 -0.390 -1.791

19
product, 0.36 eV relative to the reactant
C 0.979 -2.538 1.179
C 0.087 -1.460 0.647
C 0.584 -0.468 -0.136
O 1.682 -0.138 -0.596
C -0.394 1.796 -0.353
C 0.738 2.348 0.424
N -0.557 0.544 -0.549
C -1.663 0.032 -1.339
H 2.001 -2.363 0.850
H 0.679 -3.529 0.829
H 0.976 -2.567 2.271
H -0.967 -1.468 0.885
H -1.128 2.466 -0.793
H 0.486 3.335 0.803
H 1.611 2.412 -0.228
H 1.007 1.676 1.235
H -2.307 0.849 -1.660
H -2.225 -0.678 -0.739
H -1.254 -0.490 -2.201

Changing bonds at start, saddle and product (Å; atoms numbered as listed): O4-C5 1.45, 2.06, 2.85